Calculated start, saddle point and product (electronic energies, gas phase; ±0.8 kcal/mol)

FC(Cl)=C1NCN1 → C=[NH+]/C([NH-])=C(/F)Cl (ring opening)

11
reactant, positions in Å
F -2.5 -0.8 0.6
C -1.6 0.2 0.8
Cl -2.1 1.5 1.8
C -0.4 0.0 0.2
N 0.1 -0.9 -0.6
C 1.4 -0.1 -0.6
N 0.8 0.8 0.3
H 0.2 -1.9 -0.3
H 1.6 0.3 -1.6
H 2.2 -0.6 -0.2
H 0.7 1.8 -0.0

11
transition state, 43.8 kcal/mol above the reactant
F -2.3 -1.0 1.0
C -1.4 -0.0 1.0
Cl -1.5 1.1 2.2
C -0.5 0.0 -0.0
N -0.2 -0.8 -1.1
C 1.7 0.2 -0.3
N 0.6 1.0 -0.1
H -0.8 -1.6 -1.1
H 2.5 0.5 -0.9
H 1.7 -0.7 0.4
H 0.5 1.7 -0.8

11
product, 28.0 kcal/mol relative to the reactant
F -2.0 -1.4 1.0
C -0.9 -0.7 0.9
Cl -0.8 0.5 2.2
C -0.5 -0.3 -0.4
N -0.8 -0.7 -1.6
C 1.6 0.9 0.3
N 0.7 0.5 -0.5
H -1.7 -1.2 -1.5
H 2.4 1.5 -0.0
H 1.6 0.4 1.3
H 0.7 0.9 -1.5

Bond lengths, start to saddle to product (Å; atoms in order): N5–C6 1.48, 2.27, 3.47


CCSSCc1ccc(C)cc1 → CC=S.Cc1ccc(CS)cc1

26
reactant, positions in Å
C -0.6 1.6 0.1
S 1.0 2.1 -0.7
S 2.3 0.9 0.2
C 2.8 1.7 1.7
C -1.0 0.2 -0.3
C -0.8 -0.9 0.6
C -1.2 -2.1 0.2
C -1.8 -2.4 -1.0
C -2.3 -3.8 -1.4
C -2.0 -1.3 -1.9
C -1.6 -0.0 -1.5
C 3.5 3.1 1.5
H -0.5 1.7 1.2
H -1.3 2.4 -0.3
H 3.4 1.0 2.3
H 1.9 1.9 2.3
H -0.4 -0.7 1.5
H -1.1 -3.0 0.9
H -3.3 -3.9 -1.1
H -1.7 -4.5 -0.9
H -2.2 -3.9 -2.5
H -2.5 -1.5 -2.9
H -1.8 0.8 -2.2
H 2.9 3.7 0.9
H 3.7 3.6 2.4
H 4.5 2.9 1.0

26
transition state, 72.6 kcal/mol above the reactant
C -0.7 1.4 0.6
S 0.6 2.2 -0.4
S 2.4 0.8 0.4
C 2.7 2.0 1.6
C -1.1 0.1 -0.0
C -0.7 -1.1 0.6
C -1.1 -2.3 -0.0
C -1.8 -2.4 -1.2
C -2.1 -3.7 -1.8
C -2.1 -1.2 -1.8
C -1.8 0.1 -1.2
C 3.8 2.9 1.5
H -0.3 1.3 1.6
H -1.5 2.1 0.6
H 2.3 1.7 2.6
H 1.5 2.6 0.8
H -0.2 -1.1 1.5
H -0.8 -3.2 0.5
H -3.2 -3.9 -1.6
H -1.5 -4.5 -1.5
H -2.0 -3.6 -2.9
H -2.7 -1.2 -2.8
H -2.1 1.0 -1.7
H 3.9 3.4 0.5
H 3.7 3.8 2.2
H 4.8 2.5 1.8

26
product, 26.8 kcal/mol relative to the reactant
C -0.9 1.5 0.4
S 0.1 2.5 -0.8
S 2.7 0.7 1.3
C 3.3 1.5 2.5
C -1.3 0.2 -0.3
C -0.6 -0.9 0.0
C -1.0 -2.1 -0.6
C -2.0 -2.1 -1.6
C -2.3 -3.4 -2.3
C -2.6 -1.0 -1.9
C -2.3 0.2 -1.3
C 4.7 2.1 2.6
H -0.3 1.3 1.3
H -1.8 2.1 0.6
H 2.7 1.6 3.4
H 0.2 3.6 0.0
H 0.2 -0.9 0.8
H -0.4 -3.0 -0.4
H -3.3 -3.7 -2.2
H -1.7 -4.2 -2.0
H -2.2 -3.3 -3.4
H -3.4 -1.0 -2.7
H -2.8 1.1 -1.5
H 5.2 1.9 1.7
H 4.6 3.2 2.7
H 5.2 1.8 3.5

Bond lengths, start to saddle to product (Å; atoms in order): S2–S3 2.03, 2.45, 3.79; C4–H16 1.09, 1.55, 4.50; S2–H16 3.09, 1.60, 1.34


C[C@@H]1CC(=N)[C@]1(C)CN → C=N.CC1=C(N)CC1C

23
reactant, positions in Å
C -1.0 -2.1 -0.0
C -1.0 -0.7 -0.5
C -0.4 -0.3 -1.8
C 0.2 0.9 -1.1
N 0.7 2.0 -1.5
C -0.1 0.4 0.3
C -0.8 1.3 1.2
C 1.2 -0.2 0.9
N 2.2 0.7 1.2
H -1.6 -2.8 -0.7
H -1.4 -2.3 1.0
H 0.0 -2.5 -0.1
H -2.1 -0.3 -0.4
H -1.0 -0.1 -2.7
H 0.4 -1.0 -2.1
H 0.8 2.1 -2.5
H -1.1 0.8 2.1
H -0.1 2.1 1.5
H -1.7 1.7 0.8
H 1.6 -0.9 0.1
H 0.9 -0.8 1.7
H 2.3 1.4 0.5
H 1.9 1.3 2.0

23
transition state, 45.7 kcal/mol above the reactant
C -1.1 -2.1 -0.0
C -1.2 -0.7 -0.5
C -0.4 -0.3 -1.8
C 0.1 0.9 -1.0
N 1.0 1.8 -1.2
C -0.4 0.4 0.2
C -0.9 1.2 1.4
C 1.5 -0.2 0.8
N 2.3 0.9 0.8
H -1.6 -2.8 -0.7
H -1.5 -2.2 1.0
H -0.0 -2.4 0.0
H -2.3 -0.4 -0.6
H -1.0 0.0 -2.7
H 0.3 -1.0 -2.1
H 1.5 1.8 -2.1
H -1.0 0.5 2.3
H -0.2 2.0 1.7
H -1.8 1.7 1.2
H 1.6 -0.9 0.1
H 1.0 -0.5 1.8
H 1.8 1.6 -0.3
H 2.1 1.4 1.6

23
product, 21.4 kcal/mol relative to the reactant
C -1.7 -2.0 -0.4
C -1.6 -0.6 -0.9
C -0.6 -0.3 -2.0
C 0.1 0.6 -1.1
N 1.1 1.5 -1.2
C -0.8 0.4 -0.1
C -1.0 0.9 1.3
C 2.4 0.1 1.7
N 2.6 1.4 1.5
H -2.2 -2.7 -1.1
H -2.3 -2.1 0.5
H -0.7 -2.4 -0.2
H -2.6 -0.2 -1.1
H -1.0 0.2 -2.9
H -0.0 -1.2 -2.3
H 1.8 1.2 -1.9
H -1.0 0.1 2.1
H -0.2 1.6 1.6
H -2.0 1.4 1.4
H 1.7 -0.4 1.0
H 2.9 -0.5 2.4
H 1.6 1.8 -0.4
H 3.3 1.7 2.2

Bond lengths, start to saddle to product (Å; atoms in order): C6–C8 1.54, 2.09, 3.70; N9–H22 1.01, 1.37, 2.19; N5–H22 2.61, 1.22, 1.01